Lowest calculated barriers found (electronic energies, gas phase; reactants and products apart; closed-shell steps only)

**CCC/C=C(\O)C(C)(C)O**
- CC/C=C\C(=O)C(C)(C)O.[H][H]: barrier 62.5 ± 0.4 kcal/mol, ΔE +24.2 ± 0.4 kcal/mol
- CCCCC(=O)C(C)(C)O: barrier 64.7 ± 0.4 kcal/mol, ΔE -10.5 ± 0.4 kcal/mol
- C=CC(=O)C(C)(C)O.CC: barrier 67.1 ± 0.4 kcal/mol, ΔE +12.1 ± 0.4 kcal/mol


**C/N=C1/NCC1=C=N**
- C=NC1=C(C=N)CN1: barrier 36.3 ± 0.6 kcal/mol, ΔE -1.0 ± 0.6 kcal/mol
- CNC1=C(C#N)CN1: barrier 48.0 ± 0.6 kcal/mol, ΔE -20.8 ± 0.6 kcal/mol
- C=C=C=N.CN=C=N: barrier 60.1 ± 0.6 kcal/mol, ΔE +27.2 ± 0.6 kcal/mol


**CC1=C(P)C(C)CON1**
- C/C=C(/P)C(C)=N.C=O: barrier 42.8 ± 2.1 kcal/mol, ΔE -3.0 ± 0.6 kcal/mol
- CC(=N)/C(P)=C(/C)CO: barrier 52.8 ± 2.1 kcal/mol, ΔE -24.3 ± 0.6 kcal/mol
- C[C@@H]1CON[C@H](C)C1=P: barrier 71.9 ± 0.8 kcal/mol, ΔE +4.8 ± 0.6 kcal/mol


**C=C(F)C(CO)OC**
- C/C(F)=C/CO.C=O: barrier 49.3 ± 0.6 kcal/mol, ΔE +9.0 ± 0.6 kcal/mol
- CO[C@@H]1CO[C@]1(C)F: barrier 68.9 ± 0.6 kcal/mol, ΔE -1.6 ± 0.6 kcal/mol
- C=C(F)C(=C)OC.O: barrier 75.3 ± 0.6 kcal/mol, ΔE +5.9 ± 0.6 kcal/mol
- C#CC(CO)OC.F: barrier 78.5 ± 0.6 kcal/mol, ΔE +27.2 ± 0.6 kcal/mol
- C=C=C(CO)OC.F: barrier 80.0 ± 0.6 kcal/mol, ΔE +24.8 ± 0.6 kcal/mol
- CO[C@@H]1COC[C@@H]1F: barrier 86.2 ± 0.6 kcal/mol, ΔE -4.1 ± 0.6 kcal/mol
- C=C(F)COC.C=O: barrier 96.7 ± 0.6 kcal/mol, ΔE +22.4 ± 0.6 kcal/mol


**C/C=C1\CCO1.FC1=C2CC12F**
- C[C@H]1[C@@]2(CC(F)=C2F)[C@@]12CCO2: barrier 2.1 ± 0.8 kcal/mol, ΔE -55.6 ± 0.8 kcal/mol


**FC1CCC=NC1**
- C1=CCN=CC1.F: barrier 61.9 ± 0.5 kcal/mol, ΔE +13.4 ± 0.5 kcal/mol
- FC1CC[C]NC1: barrier 81.5 ± 0.5 kcal/mol, ΔE +35.8 ± 0.5 kcal/mol
- F[C@@]12CC[C@@H]1NC2: barrier 85.7 ± 0.5 kcal/mol, ΔE +34.6 ± 0.5 kcal/mol
- [C-]#[N+]CC(F)CC: barrier 88.6 ± 0.5 kcal/mol, ΔE +17.0 ± 0.5 kcal/mol
- C=CC(F)CN=C: barrier 90.9 ± 2.1 kcal/mol, ΔE +25.3 ± 0.5 kcal/mol
- C=N/C=C\CCF: barrier 108.2 ± 0.5 kcal/mol, ΔE +21.8 ± 0.5 kcal/mol


**CC/N=C1/N=C(C)CN1C**
- CCN=C=NC(C)/C=N/C: barrier 51.4 ± 0.7 kcal/mol, ΔE +16.8 ± 0.7 kcal/mol
- C=C.CC1=NC(=N)N(C)C1: barrier 67.3 ± 0.7 kcal/mol, ΔE +13.2 ± 0.7 kcal/mol


**NC=C=C=C=O.S=c1cc(Cl)[nH]o1**
- N/C=C(\C#C[O-])Sc1cc(Cl)[nH+]o1: barrier -1.1 ± 0.9 kcal/mol, ΔE -8.5 ± 0.9 kcal/mol
- N[C@@H]1C#CC(=O)[C@]2(Cl)NOC(=S)[C@H]12: barrier 14.1 ± 0.9 kcal/mol, ΔE -9.8 ± 1.0 kcal/mol
- N/C=C1\C(=C=O)[C@@]2(Cl)NOC(=S)[C@@H]12: barrier 16.0 ± 1.0 kcal/mol, ΔE -34.9 ± 1.0 kcal/mol